Easiest reactions found, calculated (gas phase, no zero-point energy; relative to separate molecules; products in contact; machine-learned potential)

Reactions of C/C(Cl)=C1/[C]O1.NC1=NCC1=S

| product | reaction energy (kcal/mol) | barrier (kcal/mol) |
|---|---|---|
| C/C(Cl)=C1\O[C@@H]1[C@H]1N=C(N)C1=S | -68 ± 1 | 17 ± 1 |

---

Reactions of COC(=O)C[SiH3-]N=[N+]=[N-]

| product | reaction energy (kcal/mol) | barrier (kcal/mol) |
|---|---|---|
| COC(=O)C[SiH2-]=N.N#N | -48 ± 1 | 48 ± 1 |

---

Reactions of N=C1CC=C1Cl.N=CCC(F)F

| product | reaction energy (kcal/mol) | barrier (kcal/mol) |
|---|---|---|
| FC(F)C[C@@H]1NC2=C(Cl)[C@@H](C2)N1 | 23 ± 1 | 32 ± 1 |
| N=C1CCC1(Cl)/N=C\CC(F)F | -19 ± 1 | 47 ± 2 |

---

Reactions of BCC1=CN1C.Oc1nccs1

| product | reaction energy (kcal/mol) | barrier (kcal/mol) |
|---|---|---|
| BC[C@@]12[C@@H]([C@@H]3C=N[C@@]1(O)S3)N2C | -30 ± 1 | 23 ± 1 |